Loss of acetone: 5 computed examples (electronic energies, gas phase; products apart, ions in contact; closed-shell steps only; machine-learned potential)

(reaction energy; kcal/mol)
C=C(S)CC(C)(C)O | C=C(C)S.CC(C)=O | +10.3 ± 0.6
CC(C)(O)C(C)([OH2+])CO | CC(C)=O.CC([OH2+])CO | +11.7 ± 0.4
CC#CCC(C)(Cl)C(C)(C)O | CC#CCC(C)Cl.CC(C)=O | +10.5 ± 0.8
CC(C)(O)P(C#N)C#CCO | CC(C)=O.N#CP=C=CCO | +10.3 ± 0.8
CC(C)(O)C(C)([OH2+])CC(=O)O | CC(C)=O.CC(O)CC(O)=[OH+] | +9.8 ± 0.5